Computed reactions, easiest found (gas phase, no zero-point energy; reactants and products apart; from a machine-learned potential, ±0.8 kcal/mol)

{
  "reactant": "C=C[C@@](C)(C(C)C)[C@H](S)OC",
  "reactions_kcal_mol": [
    {
      "product": "C/C=C(\\C)C(C)C.COC=S",
      "reaction_energy": 7.6,
      "barrier": 38.3
    },
    {
      "product": "C=CC(C)C(C)C.COC=S",
      "reaction_energy": 10.2,
      "barrier": 75.8
    }
  ]
}

---

{
  "reactant": "C=C(CN)NP.CN=C1COC1",
  "reactions_kcal_mol": [
    {
      "product": "C=NC1(CC(CN)NP)COC1",
      "reaction_energy": -14.4,
      "barrier": 33.1,
      "type": "addition"
    },
    {
      "product": "CN(C1=COC1)C(C)(CN)NP",
      "reaction_energy": -2.5,
      "barrier": 44.2,
      "type": "addition"
    }
  ]
}